Easiest reactions found, calculated (gas phase, electronic energies; products apart; ±0.4 kcal/mol)

Start: O=C1COC(=O)C1CO
- C=O.O=C1C=C(O)CO1: ΔE = +23.5 kcal/mol   activation energy 36.2 kcal/mol  (loss of formaldehyde)
- C=O.O=C1C=C(O)OC1: ΔE = +30.2 kcal/mol   activation energy 38.6 kcal/mol  (loss of formaldehyde)
- C=C1C(=O)COC1=O.O: ΔE = +10.6 kcal/mol   activation energy 48.3 kcal/mol  (loss of water)
- O=C(CO)C1COC1=O: ΔE = +12.6 kcal/mol   activation energy 58.0 kcal/mol
- O=C=C(CO)C(=O)CO: ΔE = +23.2 kcal/mol   activation energy 71.5 kcal/mol
- O=C1COC(O)=C1CO: ΔE = +6.2 kcal/mol   activation energy 73.0 kcal/mol  ([1,3] hydrogen shift)
- O=C1OCC(O)=C1CO: ΔE = -1.9 kcal/mol   activation energy 74.6 kcal/mol  ([1,3] hydrogen shift)